Calculated reaction energies (gas phase, electronic energies; reactants and products apart; closed-shell steps only; machine-learned potential)

From C#CC(C)OS(C)(=O)=O
→ CC=C=COS(C)(=O)=O: reaction energy 2.9 ± 0.6 kcal/mol
→ C#CC=C.CS(=O)(=O)O: reaction energy 14.4 ± 0.6 kcal/mol
→ CC1C=C1OS(C)(=O)=O: reaction energy 23.1 ± 0.6 kcal/mol
→ C#CC(C)OS(=C)(=O)O: reaction energy 48.9 ± 0.6 kcal/mol
→ C=C1OS(=C)(=O)OC1C: reaction energy 21.8 ± 0.6 kcal/mol

From C=C(C)C(O)/C(C)=C/N
→ C/C=C\N.C=C(C)C=O: reaction energy 13.1 ± 0.6 kcal/mol
→ C=C1C[C@@H](N)[C@H](C)[C@H]1O: reaction energy -12.0 ± 0.6 kcal/mol
→ C=C1[C@@H](N)C[C@H](C)[C@H]1O: reaction energy -9.8 ± 0.6 kcal/mol
→ C=C(C)[C@@H]1O[C@]1(C)CN: reaction energy 12.7 ± 0.6 kcal/mol

From BC(O)C#C.CC1(O)SCS1
→ CC1(O)SC[S+]1[BH-]1C/C1=C\O: reaction energy -34.4 ± 0.8 kcal/mol
→ BC(O)C(=C)OC1(C)SCS1: reaction energy -27.7 ± 0.8 kcal/mol

From CCN(C/C(C)=N/C)NC
→ C=N.CCNC/C(C)=N/C: reaction energy -1.2 ± 0.7 kcal/mol

From CCSCCSC1=CN1
→ CCSCCS[C]C=N: reaction energy -12.8 ± 0.6 kcal/mol
→ CC[S+]1CCS[C-]2NC21: reaction energy 20.5 ± 0.7 kcal/mol
→ C=CSCC.S=C1CN1: reaction energy -13.9 ± 0.6 kcal/mol

From CP(F)CN(C=O)CO
→ C=O.CP(F)C/N=C\O: reaction energy 31.1 ± 0.6 kcal/mol
→ C=O.CP(F)CNC=O: reaction energy 16.9 ± 0.6 kcal/mol
→ C=NCP(C)F.O=CO: reaction energy 17.9 ± 0.6 kcal/mol
→ C/P=C/N(C=O)CO.F: reaction energy 35.3 ± 0.6 kcal/mol
→ C=PCN(C=O)CO.F: reaction energy 42.2 ± 0.6 kcal/mol
→ CP(F)CN1COC1O: reaction energy 27.5 ± 0.6 kcal/mol
→ CC1OP(F)CN1CO: reaction energy -7.4 ± 0.6 kcal/mol
→ CP(F)/C=N/CO.[C-]#[O+].[H][H]: reaction energy 47.0 ± 0.6 kcal/mol

From CCC(C)CN=S
→ C=CCC.C=NS: reaction energy 12.0 ± 2.1 kcal/mol
→ CCC(C)/C=[NH+]/[S-]: reaction energy -12.3 ± 2.1 kcal/mol
→ CCC(C)/C=N/S: reaction energy -17.9 ± 2.1 kcal/mol

From C/C=C1\CN1S.CCNN(C)O
→ CCNN(C)OC1(CC)CN1S: reaction energy -26.6 ± 0.8 kcal/mol